Reactions found by calculation (gas phase, no zero-point energy; relative to separate molecules)

reactant: CP1C(F)[CH:3]=[CH:2]1.FC1([OH:1])OCO1
product: CP1[C@@H](F)[C@H:3]([O:1]C2(F)OCO2)[CH2:2]1
bonds: broken O1-H4; formed O1-C3, H4-C2
barrier: 50.6 ± 0.8 kcal/mol
reaction energy: -19.1 ± 0.8 kcal/mol

reactant: CP1C(F)[CH:3]=[CH:2]1.FC1([OH:1])OCO1
product: CP1[C@@H](F)[CH2:3][C@@H:2]1[O:1]C1(F)OCO1
bonds: broken O1-H4; formed O1-C2, H4-C3
barrier: 52.8 ± 0.8 kcal/mol
reaction energy: -15.8 ± 0.8 kcal/mol

reactant: B[C:3](C1=CC1)=[CH2:4].C[C@H:1]1[C@H](O)[C@@H:2]1Cl
product: B[C@:3]1(C2=CC2)[C@@H:1](C)[C@H](O)[C@H:2](Cl)[CH2:4]1
bonds: broken C1-C2; formed C1-C3, C2-C4
barrier: 54.1 ± 2.2 kcal/mol
reaction energy: -45.5 ± 0.8 kcal/mol

reactant: C=C(C1=CC1)[BH2:5].Cl[C@H:4]1[C@@H]([OH:3])[C@@H:2]1[CH3:1]
product: C=C(C1=CC1)[BH2-:5][OH+:3]C([CH:2]=[CH2:1])[CH2:4]Cl
bonds: broken C1-H6, C2-C4; formed O3-B5, C4-H6
barrier: 64.6 ± 0.9 kcal/mol
reaction energy: -25.7 ± 0.8 kcal/mol